Isomers, calculated energies in kcal/mol (electronic energies, gas phase; best shapes found; machine-learned potential, ±0.6 kcal/mol)

isomer,energy
CC1=CCC(S)=C1,0.0
C=C(C)C1SC1=C,26.6
C#CC1SC1(C)C,31.5
C=C(C)C=C=CS,31.6
C#CC(S)C(=C)C,38.8

---

isomer,energy
CCC(F)(Cl)C(C)C,0.0
CC(C)C(C)(F)CCl,1.7
CC(F)C(C)(C)CCl,1.9
CC(C)C(C)(Cl)CF,4.0

---

isomer,energy
C/C(=C\SCNN)CCl,0.0
C[C@H](CCl)[C@@H]1SCN1N,2.0
C=[N+](N)[C@@H]([S-])[C@H](C)CCl,18.5
CC(/C=[N+](/N)C[S-])CCl,18.7
CC(CCl)[C-]1SCN1[NH3+],69.3

---

isomer,energy
CC(F)(CCl)CNC(=O)O,0.0
C[C@]1(F)CN[C@H](O)O[C@@H]1Cl,26.3
C[C@](F)(CN)[C@@H](Cl)OC=O,27.1

---

isomer,energy
C[C@H]1C(=N)CC[C@@H]1S,0.0
C=C(N)C(C)C(C)=S,14.1
C=C(N)C(C)C(=C)S,17.5
C[C@H]1C(=N)C[C@]1(C)S,18.6
C[C@H]1[C@@]2(N)CC[C@@]12S,32.6
C[C@@H]1[C@@]2(N)CC[C@@]12S,33.4

---

isomer,energy
C#C/C(F)=N\C=C\OC,0.0
COC1C=C=C(F)N=C1,21.3
COC1C#CC(F)=NC1,22.4
CO[C@H]1C=C2C(F)=N[C@H]21,40.8

---

isomer,energy
CCC(=O)C(=N)O,0.0
C/C=C(/O)C(=N)O,12.4
CCC1=NC1(O)O,37.7
CCC1(O)N=C1O,38.3
CC/C(O)=N\[C]O,43.6

---

isomer,energy
C/C=C(\C=O)C(C)(C)C,0.0
C=C/C(O)=C\C(C)(C)C,8.6
C[C@H]1C(=O)[C@@H]1C(C)(C)C,18.5

---

isomer,energy
CC(=O)SC(C)Br,0.0
CC(=S)OC(C)Br,9.9
C=C(O)SC(C)Br,19.1

---

isomer,energy
C[C@H](CCCl)[C@@H]1CCBS1,0.0
C[C@H](CCCl)[C@H]1CCBS1,0.7
CC(/C=C/CBS)CCCl,17.0